Calculated barriers (gas phase, no zero-point energy)

**C/C=C(\Cl)SC(C)C**
→ C=CC.CCC(=S)Cl: barrier 46.3 ± 0.6 kcal/mol  (loss of propene)
→ C/C=C(/S)Cl.C=CC: barrier 68.0 ± 0.6 kcal/mol  (loss of propene)
→ CC(C)C(C)C(=S)Cl: barrier 71.4 ± 2.1 kcal/mol  ([1,3] shift of a group)